Calculated reactions (gas phase, no zero-point energy; relative to separate molecules; closed-shell steps only; machine-learned potential)

reactant: CSC(C)Cl
product: C=CSC.Cl
barrier: 43.6 ± 0.4 kcal/mol

reactant: CSC(C)Cl
product: CC=S.CCl
barrier: 84.0 ± 0.4 kcal/mol

reactant: BO.CCCl
product: CC(Cl)BO.[H][H]
barrier: 44.9 ± 0.3 kcal/mol

reactant: BO.CCCl
product: OBCCCl.[H][H]
barrier: 45.5 ± 0.3 kcal/mol

reactant: BO.CCCl
product: [OH2+][BH2-]CCCl
barrier: 52.3 ± 0.4 kcal/mol

reactant: BO.CCCl
product: CC.OBCl
barrier: 56.5 ± 0.5 kcal/mol

reactant: BO.CCCl
product: BOCC.Cl
barrier: 57.9 ± 0.5 kcal/mol

reactant: C[C@@H](N)[C@@]1(C)C[C@@]1(O)Cl
product: C[C@@H](N)[C@@]1(C)CC1=O.Cl
barrier: 43.2 ± 0.7 kcal/mol

reactant: C[C@@H](N)[C@@]1(C)C[C@@]1(O)Cl
product: CC(N)C(C)(C)C(=O)Cl
barrier: 71.2 ± 0.6 kcal/mol

reactant: C[C@@H](N)[C@@]1(C)C[C@@]1(O)Cl
product: CC=N.C[C@@H]1C[C@@]1(O)Cl
barrier: 103.6 ± 0.6 kcal/mol

reactant: C=[N+](C)[O-].CC(Cl)C(C)(C)C
product: CN(O)CCC(Cl)C(C)(C)C
barrier: 45.2 ± 0.8 kcal/mol

reactant: C=[N+](C)[O-].CC(Cl)C(C)(C)C
product: CC(ON(C)CCl)C(C)(C)C
barrier: 49.8 ± 0.8 kcal/mol

reactant: C#C[SiH2]N.NCC=C=S
product: C#C[SiH](N)S/C=C\CN
barrier: 19.8 ± 0.7 kcal/mol

reactant: C#C[SiH2]N.NCC=C=S
product: NC/C=C(\S)C=C=[SiH]N
barrier: 27.6 ± 0.6 kcal/mol

reactant: C=C(C)CCCl.P
product: CC(C)(P)CCCl
barrier: 44.8 ± 0.5 kcal/mol

reactant: C=C(C)CCCl.P
product: CC(CP)CCCl
barrier: 48.8 ± 0.5 kcal/mol

reactant: N[C@@H](F)CN[C@@H](N)O
product: F.N=CCNC(N)O
barrier: 39.8 ± 0.6 kcal/mol

reactant: N[C@@H](F)CN[C@@H](N)O
product: NC=O.NCC(N)F
barrier: 39.9 ± 0.6 kcal/mol

reactant: N[C@@H](F)CN[C@@H](N)O
product: N=CNCC(N)F.O
barrier: 43.3 ± 0.6 kcal/mol

reactant: N[C@@H](F)CN[C@@H](N)O
product: N/C=N\CC(N)F.O
barrier: 49.3 ± 0.6 kcal/mol

reactant: N[C@@H](F)CN[C@@H](N)O
product: N.NC(F)C/N=C/O
barrier: 56.8 ± 0.6 kcal/mol

reactant: C/N=C1/NC(=O)C1=O
product: CNC1=NC(=O)C1=O
barrier: 57.6 ± 0.6 kcal/mol

reactant: C/N=C1/NC(=O)C1=O
product: C/N=C1/N=C(O)C1=O
barrier: 64.8 ± 0.6 kcal/mol

reactant: C#CC(=C)N=O.O=C=C1NS1
product: C#CC(=C)NOC(=O)C1=NS1
barrier: 6.8 ± 0.8 kcal/mol

reactant: C#CC(=C)N=O.O=C=C1NS1
product: C=C(N=O)C1=CC2([C]O1)NS2
barrier: 13.0 ± 0.8 kcal/mol

reactant: C#CC(=C)N=O.O=C=C1NS1
product: C=C(N=O)C(=C)C(=O)C1=NS1
barrier: 13.9 ± 0.8 kcal/mol

reactant: C=COC.COC(=O)CCCl
product: COCCO/C(=C\CCl)OC
barrier: 58.0 ± 0.8 kcal/mol

reactant: C=COC.COC(=O)CCCl
product: C/C=C/OC.O=C(O)CCCl
barrier: 77.1 ± 0.8 kcal/mol

reactant: C=COC.COC(=O)CCCl
product: COC(=O)C[C@@H](Cl)[C@H](C)OC
barrier: 83.2 ± 0.8 kcal/mol

reactant: C=COC.COC(=O)CCCl
product: C=COCC(O)(CCCl)OC
barrier: 84.4 ± 0.8 kcal/mol

reactant: C=CC(C)(CS)PC
product: C/C=C(\C)PC.C=S
barrier: 41.0 ± 0.6 kcal/mol

reactant: C=CC(C)(CS)PC
product: C/C=C(/C)CS.C=P
barrier: 47.9 ± 0.6 kcal/mol

reactant: C=CC(C)(CS)PC
product: C[C@@H]1P(C)[C@]1(C)CS
barrier: 58.8 ± 2.1 kcal/mol

reactant: C=CC(C)(CS)PC
product: CPC1(C)CCSC1
barrier: 59.3 ± 2.1 kcal/mol

reactant: C=CC(C)(CS)PC
product: C=CC(C)PC.C=S
barrier: 81.2 ± 0.6 kcal/mol

reactant: CBC.CC(Cl)c1ccc(F)cc1
product: CB(C)[C@@H]1C=C(F)C=C[C@H]1[C@@H](C)Cl
barrier: 24.3 ± 1.0 kcal/mol

reactant: CBC.CC(Cl)c1ccc(F)cc1
product: CB(C)[C@]1([C@@H](C)Cl)C=C[C@@H](F)C=C1
barrier: 42.9 ± 0.9 kcal/mol

reactant: CBC.CC(Cl)c1ccc(F)cc1
product: CB(C)[C@@H]1C=C(F)CC=C1[C@H](C)Cl
barrier: 43.6 ± 0.9 kcal/mol

reactant: CBC.CC(Cl)c1ccc(F)cc1
product: CBC[C@@H]1C=C([C@@H](C)Cl)CC=C1F
barrier: 66.4 ± 0.9 kcal/mol